Loss of water, calculated barrier and reaction energy (electronic energies, gas phase; products apart; closed-shell steps only)

barrier, reaction energy in kcal/mol
OC(O)(O)CF → O.O=C(O)CF: 41.4 ± 0.4, +1.0 ± 0.4
CN(C)C(C)(O)O → CC(=O)N(C)C.O: 32.8 ± 0.5, -5.2 ± 0.5
C=C(C)C(O)(O)CCl → C=C(C)C(=O)CCl.O: 46.8 ± 0.6, +8.2 ± 0.6
O=CCC(O)(O)C(F)(F)F → O.O=CCC(=O)C(F)(F)F: 46.5 ± 0.7, +18.2 ± 0.7
NC1(O)CC=CNN1 → N=C1CC=CNN1.O: 49.5 ± 0.6, +12.7 ± 0.6
NN1CN(O)CO1 → NN1C=NCO1.O: 64.7 ± 0.5, -29.4 ± 0.5
CS(=O)(=O)CC(O)(O)CO → CS(=O)(=O)CC(=O)CO.O: 54.4 ± 0.7, +14.0 ± 0.7
CC(=O)CC(O)(O)CC(C)(C)C → CC(=O)C/C(O)=C/C(C)(C)C.O: 76.8 ± 0.5, +21.3 ± 0.5
CC(O)(O)S → CC(O)=S.O: 35.8 ± 0.4, +2.1 ± 0.4
CSCC(O)(O)SC → CS/C=C(/O)SC.O: 67.7 ± 0.6, +18.3 ± 0.6